[1,3] shift of a group, calculated barrier (electronic energies, gas phase; closed-shell steps only; machine-learned potential)

(barrier; kJ/mol)
CC1(O)C=COC=N1 | CC1=NC(O)OC=C1 | 261 ± 3
C/C=C1\OC(=O)C(O)O1 | C[C@@H]1C(=O)O[C@@H](O)C1=O | 246 ± 2
C[C@@]12C[C@@H](C=N1)N2 | CC1=N[C@H]2N[C@H]2C1 | 165 ± 9
S=C1CC12CCS2 | C=C1SC12CCS2 | 62 ± 2